Isomers, calculated energies in kcal/mol (electronic energies, gas phase; best shapes found; ±0.4 kcal/mol)

isomer,energy
CC(=O)/C=C(\[O-])CCC=O,0.0
CC(=O)/C=C(\[O-])CC1CO1,24.4
CC(=O)C/C([O-])=C/C1CO1,36.8
CC(=O)C1CO[CH-]CC1=O,60.0
CC(=O)CC(=O)C[C-]1CO1,73.6
[CH2-]O[C@H]1CC(=O)[C@@H]1C(C)=O,83.7